Computed reactant, transition state and product (gas phase, no zero-point energy; ±3 kJ/mol)

CP(C)[C@H]1C=C[C@@H]([N+](=O)[O-])C=C1 → CP(C)[C@H]1C=CC=C[C@H]1ON=O ([2,3] sigmatropic shift)

24
reactant, positions in Å
C -0.771 1.095 -0.683
C -0.797 0.696 -1.955
C -0.690 -0.744 -2.342
C -0.733 -1.684 -1.188
C -0.716 -1.264 0.077
C -0.597 0.168 0.472
N 0.609 -0.919 -3.135
O 0.645 -0.361 -4.221
O 1.506 -1.580 -2.646
P 1.094 0.459 1.244
C 0.892 -0.565 2.757
C 0.770 2.103 2.003
H -0.868 2.151 -0.464
H -0.906 1.408 -2.760
H -1.443 -0.990 -3.090
H -0.794 -2.740 -1.412
H -0.774 -1.994 0.875
H -1.327 0.402 1.255
H -0.077 -0.410 3.236
H 1.015 -1.621 2.521
H 1.677 -0.291 3.461
H -0.164 2.121 2.569
H 0.741 2.876 1.237
H 1.592 2.338 2.678

24
transition state, 153 kJ/mol above the reactant
C -0.840 1.261 -0.858
C -1.184 0.805 -2.077
C -1.431 -0.599 -2.283
C -1.443 -1.481 -1.222
C -0.789 -1.093 -0.068
C -0.563 0.332 0.262
N 1.018 -1.272 -2.201
O 1.969 -1.311 -2.959
O 1.187 -1.520 -0.975
P 1.186 0.710 0.922
C 1.332 -0.648 2.147
C 0.697 2.062 2.074
H -0.705 2.321 -0.686
H -1.300 1.483 -2.911
H -1.733 -0.934 -3.264
H -1.686 -2.521 -1.381
H -0.640 -1.811 0.726
H -1.201 0.566 1.127
H 0.433 -0.770 2.753
H 1.568 -1.577 1.634
H 2.165 -0.407 2.808
H -0.081 1.760 2.778
H 0.351 2.928 1.510
H 1.579 2.370 2.634

24
product, 12 kJ/mol relative to the reactant
C -0.696 1.197 -0.967
C -1.469 0.821 -1.994
C -1.915 -0.559 -2.114
C -1.397 -1.528 -1.344
C -0.335 -1.235 -0.328
C -0.317 0.231 0.118
N 1.321 -1.061 -2.009
O 2.360 -1.451 -2.380
O 0.956 -1.713 -0.791
P 1.309 0.722 0.893
C 1.410 -0.551 2.213
C 0.672 2.120 1.907
H -0.355 2.222 -0.887
H -1.763 1.533 -2.752
H -2.653 -0.806 -2.865
H -1.696 -2.561 -1.470
H -0.484 -1.857 0.552
H -1.076 0.308 0.910
H 0.466 -0.663 2.751
H 1.701 -1.506 1.779
H 2.182 -0.254 2.923
H -0.162 1.815 2.543
H 0.349 2.937 1.265
H 1.478 2.495 2.537

Bond lengths, start to saddle to product (Å; atoms in order): C3-N7 1.53, 2.54, 3.28; C5-O9 3.53, 2.22, 1.45


CC1(C)CP[C@@]2(C)O[C@H]2O1 → CC1=PCC(C)(C)OC1O

23
reactant, positions in Å
C 1.489 -1.070 1.071
C 0.585 -1.116 -0.153
C 0.947 -2.318 -1.011
C -0.900 -1.182 0.200
P -1.656 0.270 1.044
C -0.728 1.605 0.177
C -1.480 2.889 -0.044
O 0.668 1.806 0.553
C 0.389 1.255 -0.717
O 0.841 0.003 -1.029
H 1.339 -1.972 1.664
H 2.528 -1.041 0.745
H 1.300 -0.199 1.688
H 0.785 -3.238 -0.453
H 1.996 -2.263 -1.301
H 0.337 -2.336 -1.912
H -1.085 -2.058 0.824
H -1.466 -1.328 -0.723
H -0.868 0.273 2.214
H -2.393 2.705 -0.609
H -1.759 3.331 0.914
H -0.859 3.601 -0.584
H 0.610 1.910 -1.552

23
transition state, 204 kJ/mol above the reactant
C 1.458 -1.295 1.172
C 0.551 -1.161 -0.041
C 0.837 -2.286 -1.020
C -0.929 -1.144 0.323
P -1.571 0.359 1.221
C -0.890 1.568 0.046
C -1.556 2.854 -0.298
O 0.641 1.860 0.800
C 0.427 1.255 -0.513
O 0.927 0.029 -0.793
H 1.326 -2.284 1.612
H 2.497 -1.188 0.863
H 1.242 -0.552 1.935
H 0.607 -3.246 -0.560
H 1.888 -2.279 -1.306
H 0.230 -2.171 -1.916
H -1.127 -2.000 0.971
H -1.522 -1.295 -0.582
H 0.016 1.069 1.528
H -2.345 2.639 -1.020
H -2.027 3.285 0.583
H -0.862 3.573 -0.730
H 0.804 1.939 -1.266

23
product, -55 kJ/mol relative to the reactant
C 1.145 -1.020 1.124
C 0.367 -1.176 -0.181
C 0.902 -2.375 -0.946
C -1.125 -1.342 0.077
P -2.005 0.175 0.658
C -0.993 1.393 0.121
C -1.364 2.826 0.379
O 1.370 1.835 -0.000
C 0.284 1.222 -0.665
O 0.576 -0.080 -1.082
H 1.100 -1.954 1.683
H 2.189 -0.794 0.912
H 0.725 -0.242 1.762
H 0.714 -3.292 -0.389
H 1.975 -2.271 -1.103
H 0.415 -2.443 -1.916
H -1.289 -2.127 0.819
H -1.618 -1.672 -0.842
H 1.414 1.487 0.893
H -1.462 3.365 -0.567
H -2.307 2.901 0.917
H -0.587 3.330 0.953
H 0.192 1.785 -1.595

Bond lengths, start to saddle to product (Å; atoms in order): P5-H19 1.41, 1.76, 3.67; C6-O8 1.46, 1.73, 2.41; O8-H19 2.73, 1.24, 0.96